Computed barriers for different R in [R]COC with silane (gas phase, no zero-point energy; reactants and products apart; closed-shell steps only; lowest routes found; machine-learned potential)

R = difluoromethyl: COCC(F)F.[SiH4] → CC(F)F.CO[SiH3]

| R | barrier (kJ/mol) | reaction energy (kJ/mol) |
|---|---|---|
| amino | 227 ± 2 | -127 ± 2 |
| fluoromethyl | 277 ± 2 | -164 ± 2 |
| chloromethyl | 277 ± 2 | -160 ± 2 |
| methoxymethyl | 280 ± 2 | -163 ± 2 |
| ethyl | 283 ± 2 | -155 ± 2 |
| difluoromethyl | 284 ± 2 | -171 ± 2 |
| H | 284 ± 1 | -176 ± 1 |
| cyanomethyl | 291 ± 2 | -158 ± 2 |
| allyl | 292 ± 2 | -155 ± 2 |
| trifluoromethyl | 292 ± 3 | -178 ± 2 |
| bromo | 312 ± 2 | -145 ± 1 |
| methylsulfonyl | 313 ± 2 | -164 ± 2 |